[1,3] hydrogen shift, calculated (gas phase, no zero-point energy; closed-shell steps only)

(barrier; kcal/mol)
[BH3-][S+]=C=NCCCO → BS/C=N/CCCO: 13.4 ± 0.6
CCC1(S)COC1=C=O → CC[C@]1([S-])CO[C@@H]1C#[O+]: 37.2 ± 0.7
C=C/C(N)=N\CC(C)C → C=CC(=N)NCC(C)C: 45.4 ± 0.6
CC=C=C(O)CNCC → C/C=C\C(=O)CNCC: 50.1 ± 0.6
C/N=C(\C)[C@H](S)[C@@](C)(F)S → CN/C(C)=C(\S)C(C)(F)S: 54.7 ± 0.7
CN1CC(=S)OC(=C=C=O)S1 → CN1C=C(S)OC(=C=C=O)S1: 62.2 ± 0.8
NC(=O)/C=N/O → NC(O)=C=NO: 63.9 ± 0.4
NOC(=S)NCC/N=N/CBr → NOC(=S)NCCN/N=C/Br: 65.5 ± 0.8
O=C(SCO)C1SCCS1 → OCSC(O)=C1SCCS1: 66.9 ± 0.7
CO/C=C/N(C=O)C(C)=O → C=C(O)N(C=O)/C=C/OC: 68.4 ± 0.7
C=CNP(OC)C(C)O → C/C=N/P(OC)C(C)O: 68.8 ± 0.6
O/N=C/B(O)O → O=NCB(O)O: 71.9 ± 0.4
O=C/C=N\O → OC=C=NO: 72.4 ± 0.3
CC1=NN[C@H]2C[Si@@H]1OC[C@@H]2O → C=C1NN[C@H]2C[Si@@H]1OC[C@@H]2O: 73.8 ± 0.8
C=CN(C=C)C(=C)CC → C=C[NH+](C=C)C(=C)[CH-]C: 80.9 ± 0.7